[1,4] hydrogen shift, calculated (gas phase, no zero-point energy; closed-shell steps only; from a machine-learned potential)

(barrier, reaction energy; kcal/mol)
C/C(O)=C(/N)PO>>CC(O)/C(N)=[PH+]\[O-]  42.8 ± 0.5  +18.2 ± 0.5
C=C1C/C(=C\C)CN1>>C/C=C1/[CH-][NH+]=C(C)C1  75.0 ± 0.6  +24.7 ± 0.6
C=C=C(C)N(C)CCl>>C=C[C-](C)/[N+](C)=C\Cl  40.9 ± 0.6  +18.8 ± 0.6
CCB1CCN/C1=C\O>>C/C=[B-]1\CC[NH+]=C1CO  66.3 ± 0.6  +17.4 ± 0.6
C=C=N/C(C)=C(\O)CBr>>C=C=[NH+]/C(C)=C(\[O-])CBr  26.6 ± 0.6  +24.5 ± 0.7
C#CN1CSCC1=C>>C=[C-][N+]1=CSCC1=C  57.1 ± 0.6  +24.9 ± 0.6
C/C=C(\CC)N(N)S>>CCC(CC)=[N+]([NH-])S  44.8 ± 0.6  +13.3 ± 0.6
CC(F)(N=O)C(=O)C=N>>CC(F)([NH+]=O)C([O-])=C=N  46.2 ± 0.7  +32.8 ± 2.1
C=C1NC[C@@]2(Cl)O[C@@]12Br>>CC1=[NH+][CH-][C@@]2(Cl)O[C@@]12Br  90.0 ± 0.7  +20.6 ± 0.7
CC1(O)NN=C=C1CO>>CC1(O)[NH+]=NC=C1C[O-]  18.8 ± 2.1  -7.7 ± 2.1
CC/C(C)=C/N(P)CP>>CCC(C)/C=[N+](/[PH-])CP  60.8 ± 0.7  +15.5 ± 0.6
COCC(O)=C=N>>COCC([O-])=C=[NH2+]  42.8 ± 0.5  +9.5 ± 0.5